Lowest calculated barriers found (electronic energies, gas phase; products apart; closed-shell steps only; machine-learned potential)

**C=N[C@@H](C)[C@](C)(O)OC**
→ C=NC(C)C(C)=O.CO: activation energy 51 ± 1 kcal/mol; ΔE = 12 ± 1 kcal/mol
→ C.C=NC(C)C(=O)OC: activation energy 82 ± 1 kcal/mol; ΔE = -1 ± 1 kcal/mol

**BrC1SN2N=CC=C=C12**
→ BrC1C#C/C=C\N=N\S1: activation energy 30 ± 1 kcal/mol; ΔE = 16 ± 1 kcal/mol

**OC1=CCNCC1C[SiH3]**
→ C=[SiH2].OC1=CCNCC1: activation energy 66 ± 1 kcal/mol; ΔE = 44 ± 1 kcal/mol
→ O[C@@H]1[C@@H]2CNC[C@H]1[SiH2]C2: activation energy 69 ± 1 kcal/mol; ΔE = -16 ± 1 kcal/mol
→ C=NCC/C(O)=C/C[SiH3]: activation energy 72 ± 1 kcal/mol; ΔE = 16 ± 1 kcal/mol
→ O[SiH2]CC1C=CCNC1: activation energy 75 ± 1 kcal/mol; ΔE = -34 ± 1 kcal/mol
→ C=NCC/C(O)=C\C[SiH3]: activation energy 78 ± 1 kcal/mol; ΔE = 15 ± 1 kcal/mol
→ C=NCC(C[SiH3])C(=C)O: activation energy 84 ± 2 kcal/mol; ΔE = 17 ± 1 kcal/mol
→ O=C=CCNCCC[SiH3]: activation energy 94 ± 1 kcal/mol; ΔE = 17 ± 1 kcal/mol
→ C=NC/C=C(/O)CC[SiH3]: activation energy 109 ± 1 kcal/mol; ΔE = 19 ± 1 kcal/mol